Lowest calculated barriers found (gas phase, no zero-point energy; relative to separate molecules; from a machine-learned potential, ±0.03 eV)

reactant: N=N[SiH2]C=O.NCS/C=C/O
product: N=N[SiH2][C@H](O)[C@@H](C=O)SCN
barrier: 0.41 eV
reaction energy: -1.26 eV